Partners for O=C=CCCCl: lowest computed barriers found (gas phase, no zero-point energy; relative to separate molecules; ±0.7 kcal/mol)

barrier and reaction energy in kcal/mol
N,N-dimethylvinylamine → C[N+](C)=CC/C([O-])=C\CCCl   7.0   +3.5
formic acid → O=CO/C(O)=C/CCCl   10.9   -9.6
hydrogen bromide → O=C(Br)CCCCl   11.4   -31.1
hydrogen chloride → O=C(Cl)CCCCl   15.2   -29.9
isoprene → C=C[C@@]1(C)CC(=O)[C@@H]1CCCl   17.2   -23.7
furan → ClCC/C=C1/O[C@@H]2C=C[C@H]1O2   22.3   +1.6
phosphaethene → O=C(/C=C/CCl)CP   25.8   -31.3
cyclopentadiene → O=C1[C@@H]2C=C[C@@H](C2)[C@@H]1CCCl   26.8   -34.1
silane → O=CC([SiH3])CCCl   27.4   -30.3
1,3-butadiene → O=C1CC=CCC1CCCl   32.3   -47.4